Calculated barriers for different R in [R]C=CBr (loss of hydrogen bromide) (gas phase, electronic energies; products apart; closed-shell steps only; lowest routes found)

R = methyl: C/C=C/Br → Br.C#CC

R,barrier / kcal/mol,reaction energy / kcal/mol
bromo,81.0 ± 0.3,37.5 ± 0.4
phenoxy,82.1 ± 0.7,39.2 ± 0.7
trimethylsilyl,62.1 ± 0.5,24.5 ± 0.5
methyl,71.8 ± 0.3,30.0 ± 0.4
difluoromethyl,79.5 ± 0.4,35.9 ± 0.5
carboxy,81.8 ± 0.4,37.7 ± 0.4
vinyl,74.5 ± 0.4,32.9 ± 0.4
tert-butyl,70.4 ± 0.5,30.5 ± 0.5
chloro,82.9 ± 0.3,37.5 ± 0.4
cyclopropyl,72.8 ± 0.5,31.1 ± 0.5
aminomethyl,72.2 ± 0.4,30.9 ± 0.4
methoxy,82.7 ± 0.4,40.2 ± 0.4
isopropyl,71.1 ± 0.5,30.6 ± 0.5
H,74.6 ± 0.2,32.5 ± 0.3
dimethylphosphino,67.9 ± 0.5,28.8 ± 0.5
chloromethyl,75.6 ± 0.4,33.1 ± 0.4
2-thienyl,73.8 ± 0.6,31.9 ± 0.6